Calculated relative energies of isomers, eV (gas phase, no zero-point energy; best shapes found; from a machine-learned potential)

| isomer | energy |
|---|---|
| COC(=O)C(C)=[OH+] | 0.00 |
| COC(=O)C1C[OH+]1 | 1.10 ± 0.01 |
| COC(C#[O+])CO | 1.16 ± 0.01 |
| C[O+]1CC(O)C1=O | 1.18 ± 0.01 |
| C/[O+]=C1\OC1CO | 1.62 ± 0.01 |
| C[OH+]C(=O)C1CO1 | 1.63 ± 0.01 |

| isomer | energy |
|---|---|
| C#CCCC(=S)OCc1cccs1 | 0.00 |
| C=C=CSC(=C)OCc1cccs1 | 0.75 ± 0.04 |
| C#CC/C=C(/S)OCc1cccs1 | 0.75 ± 0.04 |
| C1=CCC(OCc2cccs2)SC=1 | 0.82 ± 0.04 |
| SC1(OCc2cccs2)C=C=CC1 | 2.11 ± 0.04 |